Calculated relative energies of isomers, eV (electronic energies, gas phase; best shapes found; ±0.03 eV)

O=CC1=CCN(C=O)C1 < O=CN1C[C@@H]2C(=O)[C@@H]2C1 < O=C=C1C=CN(CO)C1 < O=C=C1CN2COC1C2
0.00, 1.02, 1.21, 1.29